Dissociation, calculated (gas phase, no zero-point energy; products apart, ions in contact; machine-learned potential)

(barrier, reaction energy; kJ/mol)
- C/N=N/SON=C=C=N → C/N=N/S[O-].N#CC#[NH+]: 9 ± 3, -79 ± 9
- CCC(=O)C(=C=O)N=S → CCC(=O)[C]N=S.[C-]#[O+]: 79 ± 9, -10 ± 9
- COC([O-])C(F)(F)F → COC=O.F[C-](F)F: 96 ± 2, 94 ± 2
- CSC(C)(CC(C)C)N(C)S → C/C(CC(C)C)=[N+](\C)S.C[S-]: 188 ± 3, 169 ± 3